Calculated reactions, lowest barriers found (electronic energies, gas phase; products apart; closed-shell steps only)

# C=CC#CCOCCC
  C=C=CC=C.CCC=O   reaction energy 1.5 ± 0.4 kcal/mol   barrier 45.9 ± 0.4 kcal/mol
  CC=C=C=COCCC   reaction energy 2.4 ± 0.4 kcal/mol   barrier 67.9 ± 0.4 kcal/mol  ([1,5] hydrogen shift)
  C=C=C=C=C.CCCO   reaction energy 31.5 ± 0.4 kcal/mol   barrier 77.3 ± 0.4 kcal/mol
  C=C=C=CCOCCC   reaction energy 9.0 ± 0.4 kcal/mol   barrier 84.7 ± 0.4 kcal/mol  ([1,5] shift of a group)

---

# C[C@@H]1C[C@H]2[C@@H](C)[C@@]12C
  C=CC(C)/C(C)=C/C   reaction energy -9.8 ± 0.3 kcal/mol   barrier 67.5 ± 2.1 kcal/mol

---

# C=CC(Cl)(OC)C(C)(C)C
  C=C=C(OC)C(C)(C)C.Cl   reaction energy 28.6 ± 0.7 kcal/mol   barrier 38.6 ± 0.7 kcal/mol  (loss of hydrogen chloride)
  C/C=C(\Cl)C(C)(C)C.C=O   reaction energy 9.6 ± 0.7 kcal/mol   barrier 50.1 ± 0.7 kcal/mol  (loss of formaldehyde)
  C/C=C(\Cl)OC.C=C(C)C   reaction energy 22.9 ± 0.7 kcal/mol   barrier 62.9 ± 0.7 kcal/mol
  C.C=C(C)C.C=CC(=O)Cl   reaction energy 14.7 ± 0.7 kcal/mol   barrier 88.8 ± 0.7 kcal/mol
  C[C@@H]1CO[C@@]1(Cl)C(C)(C)C   reaction energy -6.2 ± 0.7 kcal/mol   barrier 94.1 ± 0.7 kcal/mol

---

# C=C(CC)OC#CS
  C#CCC.O=C=CS   reaction energy 0.6 ± 0.6 kcal/mol   barrier 41.4 ± 0.6 kcal/mol
  C=C=CC.O=C=CS   reaction energy -0.1 ± 0.6 kcal/mol   barrier 44.5 ± 0.6 kcal/mol
  C=C(CC)[O+]=C=C[S-]   reaction energy 19.2 ± 0.6 kcal/mol   barrier 44.8 ± 0.6 kcal/mol  ([1,2] hydrogen shift)
  C=C(CC)C([O-])=C=[SH+]   reaction energy 1.5 ± 0.6 kcal/mol   barrier 51.3 ± 0.6 kcal/mol  ([1,2] shift of a group)
  C=C1O/C(=C/S)C1C   reaction energy -24.8 ± 0.6 kcal/mol   barrier 55.2 ± 2.1 kcal/mol

---

# C=C/C=C(\C)SC(C)C
  C=C(/C=C\C)SC(C)C   reaction energy 3.6 ± 0.6 kcal/mol   barrier 40.0 ± 0.6 kcal/mol  ([1,5] hydrogen shift)
  CC(C)SC1(C)C=CC1   reaction energy 12.6 ± 0.6 kcal/mol   barrier 47.2 ± 0.6 kcal/mol  (ring closure (ring of 4))
  C=CC.C=CCC(C)=S   reaction energy 25.9 ± 0.6 kcal/mol   barrier 49.4 ± 0.7 kcal/mol  (loss of propene)
  C=C(SC(C)C)C1CC1   reaction energy 10.5 ± 0.6 kcal/mol   barrier 73.3 ± 2.1 kcal/mol
  C=CC[C@@]1(C)C[C@H](C)S1   reaction energy 0.5 ± 0.6 kcal/mol   barrier 97.0 ± 0.6 kcal/mol

---

# CCON=C=C(C)C
  CC(C)C#N.CC=O   reaction energy -52.8 ± 0.6 kcal/mol   barrier 17.8 ± 0.7 kcal/mol  (loss of acetaldehyde)
  C=C.CC(C)=CN=O   reaction energy 14.8 ± 0.6 kcal/mol   barrier 58.1 ± 0.6 kcal/mol  (loss of ethylene)
  C=C.CC(C)=C=NO   reaction energy 19.4 ± 0.6 kcal/mol   barrier 71.6 ± 0.6 kcal/mol  (loss of ethylene)